Computed reactions and barriers (electronic energies, gas phase; reactants and products apart; from a machine-learned potential)

C[N:1]1[S:2]C[C@H](N)[C@H](F)[S:3]1>>C/[N:1]=[S:2]1\CC(N)C(F)[S:3]1
broken N1–S3; formed S2–S3
Ea = 48 ± 2 kcal/mol   ΔE = 12 ± 1 kcal/mol

C[N:1]1S[C@@H](F)[C@@H:4](N)[CH2:3][S:2]1>>C[NH+:1](SC(F)[C:4](N)=[CH2:3])[S-:2]
broken S2–C3, C4–H5; formed N1–H5
Ea = 60 ± 1 kcal/mol   ΔE = 29 ± 1 kcal/mol

CN1S[C@@H](F)[C@@H:2]([NH2:3])[CH2:1]S1>>CN1SC(F)[CH:2]=[CH:1]S1.[NH3:3]
broken C1–H4, C2–N3; formed N3–H4
Ea = 72 ± 1 kcal/mol   ΔE = 13 ± 1 kcal/mol

C=C=[C:1]1N=C[O:2][CH2:3][S:4]1>>C=C=[C:1]=NC=[O:2].[CH2:3]=[S:4]
broken C1–S4, O2–C3
Ea = 48 ± 1 kcal/mol   ΔE = 41 ± 1 kcal/mol

C=C=C1N=C[O:1][CH2:2][S:3]1>>C=C=C1N=C[O:1][S+:3]1[CH2-:2]
broken O1–C2; formed O1–S3
Ea = 49 ± 1 kcal/mol   ΔE = 33 ± 1 kcal/mol

C=[C:1]=[C:2]1N=CO[CH2:3][S:4]1>>C=[C:1]1[C:2]2(N=CO[CH2:3]2)[S:4]1
broken C3–S4; formed C1–S4, C2–C3
Ea = 70 ± 2 kcal/mol   ΔE = -10 ± 1 kcal/mol

C=C=C1N=[CH:1][O:2]CS1>>C=C=C([N+]#[C-:1])SC[OH:2]
broken C1–O2, C1–H3; formed O2–H3
Ea = 70 ± 1 kcal/mol   ΔE = 23 ± 1 kcal/mol

C(=[CH2:1])=[C:2]1N=CO[CH2:3][S:4]1>>C([CH3:1])#[C:2]/N=C\O[CH:3]=[S:4]
broken C2–S4, C3–H5; formed C1–H5
Ea = 75 ± 1 kcal/mol   ΔE = 13 ± 1 kcal/mol

C=C=C1N=[CH:1][O:2][CH2:3]S1>>C=C=C(N=[CH2:1])S[CH:3]=[O:2]
broken C1–O2, C3–H4; formed C1–H4
Ea = 77 ± 1 kcal/mol   ΔE = 8 ± 1 kcal/mol

COPC#[CH:2].C[SiH:1](N)Cl>>CO[PH]#C[CH2:2][Si:1](C)(N)Cl
broken Si1–H3; formed Si1–C2, H3–C2
Ea = 45 ± 1 kcal/mol   ΔE = 0 ± 1 kcal/mol

COP[C:3]#[CH:2].C[SiH:1](N)Cl>>COP/[CH:3]=[CH:2]\[Si:1](C)(N)Cl
broken Si1–H4; formed Si1–C2, H4–C3
Ea = 53 ± 1 kcal/mol   ΔE = -41 ± 1 kcal/mol

C#[C:2][PH:3]OC.N[SiH](Cl)[CH3:1]>>C#[CH:2].CO[PH:3][CH2:1][SiH](N)Cl
broken C1–H4, C2–P3; formed C1–P3, H4–C2
Ea = 75 ± 1 kcal/mol   ΔE = 7 ± 1 kcal/mol

COP[C:3]#[CH:2].N[SiH](Cl)[CH3:1]>>COP[C:3]([CH2:1][SiH](N)Cl)=[CH2:2]
broken C1–H4; formed C1–C3, H4–C2
Ea = 85 ± 1 kcal/mol   ΔE = -32 ± 1 kcal/mol